Calculated relative energies of isomers, kcal/mol (gas phase, no zero-point energy; best shapes found; from a machine-learned potential, ±0.6 kcal/mol)

C=CC/C(C#N)=N/C  0.0
C/N=C(\C#N)C1CC1  4.0
C/N=C1\C(=N)[C@@H]2C[C@H]12  25.6
C=NC(=C=N)C1CC1  32.9